Easiest reactions found, calculated (gas phase, electronic energies; products apart, ions in contact)

C=C(O)N/C(=C/C)OCP
- C=C=O.CCC(=N)OCP: barrier 33.8 ± 0.7 kcal/mol; reaction energy 2.5 ± 0.7 kcal/mol  (loss of ketene)
- C/C=C(/NC(C)=O)OCP: barrier 48.3 ± 0.7 kcal/mol; reaction energy -21.9 ± 0.7 kcal/mol  ([1,3] hydrogen shift)
- C=C(O)[N-]/C(=C/C)[OH+]CP: barrier 59.5 ± 0.7 kcal/mol; reaction energy 57.3 ± 0.7 kcal/mol  ([1,3] hydrogen shift)
- C/C=C(/N=C(/C)O)OCP: barrier 59.7 ± 0.7 kcal/mol; reaction energy -14.7 ± 0.7 kcal/mol  ([1,3] hydrogen shift)
- C=C(O)N=C=CC.OCP: barrier 60.1 ± 0.7 kcal/mol; reaction energy 25.5 ± 0.7 kcal/mol
- C=C(O)/N=C(/CC)OCP: barrier 60.9 ± 0.7 kcal/mol; reaction energy -6.8 ± 0.7 kcal/mol  ([1,3] hydrogen shift)
- C=C=N/C(=C/C)OCP.O: barrier 61.5 ± 0.7 kcal/mol; reaction energy 24.1 ± 0.7 kcal/mol  (loss of water)

---

C[C@]1(SCF)O[C@@H]2N[C@@]21OO
- CC1(SCF)OC=[NH+]C1=O.[OH-]: barrier 21.4 ± 2.2 kcal/mol; reaction energy -27.6 ± 2.1 kcal/mol  (loss of hydroxide)
- C[C-](OC1NC1=O)[S+](O)CF: barrier 36.7 ± 2.1 kcal/mol; reaction energy -19.2 ± 0.8 kcal/mol
- C[C@@](O)(SCF)[C@]1(OO)C=N1: barrier 54.2 ± 0.8 kcal/mol; reaction energy -4.2 ± 0.8 kcal/mol

---

CC/N=C/N=C(C)C
- C=C(C)/N=C\NCC: barrier 30.4 ± 0.6 kcal/mol; reaction energy 1.4 ± 0.6 kcal/mol  ([1,5] hydrogen shift)
- CC(C)/N=C/N1CC1: barrier 105.1 ± 2.1 kcal/mol; reaction energy 18.9 ± 0.6 kcal/mol

---

CC/C(C)=C(/NOC)SC
- C=O.CCC(C)C(=N)SC: barrier 24.9 ± 0.8 kcal/mol; reaction energy -32.2 ± 0.7 kcal/mol  (loss of formaldehyde)